Calculated relative energies of isomers, kJ/mol (gas phase, no zero-point energy; best shapes found; ±2 kJ/mol)

CC(C)C(=O)CBr  0
C=C(O)C(C)(C)Br  26
CC(C)=C(O)CBr  33

CC(=N)/C=C\C=O  0
C=C(N)/C=C\C=O  4
CC(N)=C=CC=O  53
C/C(N)=C1\C=CO1  109
CC(N)=C=C=CO  128
CC(=N)C1=CC1O  152
CC1=C(/C=C\O)N1  206

C/C(C=S)=C(/Cl)CN  0
CC1=CSC1(Cl)CN  11
C=C(Cl)/C(C)=C/SN  21

C=CC1=CC(Br)=CC1F  0
C=CC1=CC=C(Br)C1F  2
C=CC1C=C(Br)C=C1F  12
C=CC1C(F)=CC=C1Br  13
C=CC1(F)C=CC(Br)=C1  19
F[C@@]12[C@H]3C[C@@H]1C(Br)=C[C@H]32  90